Lowest calculated barriers found (gas phase, electronic energies; products apart; closed-shell steps only; machine-learned potential)

Start: C#CC1(Cl)CC1=C
  C#CCC(Cl)=C=C   activation energy 44 ± 1 kcal/mol; ΔE -7 ± 1 kcal/mol
  C#CC1=CC1=C.Cl   activation energy 65 ± 2 kcal/mol; ΔE +28 ± 1 kcal/mol
  C#CCC(Cl)C#C   activation energy 69 ± 2 kcal/mol; ΔE -6 ± 1 kcal/mol
Start: S=C/N=C1/C=CS1
  S=CC=C=NC=S   activation energy 12 ± 1 kcal/mol; ΔE +4 ± 1 kcal/mol
  C1=CC12N=CSS2   activation energy 42 ± 2 kcal/mol; ΔE +10 ± 1 kcal/mol
Start: C/C(Br)=C(/N)OCCBr
  C=CBr.CC(Br)C(N)=O   activation energy 40 ± 1 kcal/mol; ΔE -7 ± 1 kcal/mol
  Br.C=CO/C(N)=C(\C)Br   activation energy 62 ± 1 kcal/mol; ΔE +19 ± 1 kcal/mol
  CC(Br)=C=N.OCCBr   activation energy 62 ± 1 kcal/mol; ΔE +28 ± 1 kcal/mol
  CC(Br)(CCBr)C(N)=O   activation energy 62 ± 1 kcal/mol; ΔE -33 ± 1 kcal/mol
  C/C(Br)=C(/N)OC(C)Br   activation energy 63 ± 1 kcal/mol; ΔE -5 ± 1 kcal/mol
Start: NP1SCC1CP
  C=CCP.NP=S   activation energy 38 ± 1 kcal/mol; ΔE +11 ± 1 kcal/mol
  N=PC(CP)CS   activation energy 50 ± 1 kcal/mol; ΔE +26 ± 1 kcal/mol
  [NH2+]=PC(CP)C[S-]   activation energy 59 ± 2 kcal/mol; ΔE +54 ± 2 kcal/mol
  C=S.N/P=C/CP   activation energy 64 ± 2 kcal/mol; ΔE +49 ± 1 kcal/mol
  N/P=C(\CP)CS   activation energy 72 ± 1 kcal/mol; ΔE +19 ± 1 kcal/mol
  N=PSCCCP   activation energy 83 ± 1 kcal/mol; ΔE +9 ± 1 kcal/mol
Start: C=C1SC(C)=C1PC
  C=C=C(PC)C(C)=S   activation energy 32 ± 1 kcal/mol; ΔE +10 ± 1 kcal/mol
  C/P=C1\C(C)=[S+][C-]1C   activation energy 64 ± 2 kcal/mol; ΔE +37 ± 2 kcal/mol
  C=C1S/C1=C(\C)PC   activation energy 66 ± 2 kcal/mol; ΔE +15 ± 1 kcal/mol
  C=C1SC(C)/C1=P/C   activation energy 68 ± 1 kcal/mol; ΔE 0 ± 1 kcal/mol
  C=C([S-])C(C)=C=[PH+]C   activation energy 70 ± 1 kcal/mol; ΔE +53 ± 2 kcal/mol
Start: COC(OC=O)N(C)C
  C=O.COC(=O)N(C)C   activation energy 58 ± 1 kcal/mol; ΔE +4 ± 1 kcal/mol
  COC(O)N(C)CC=O   activation energy 94 ± 1 kcal/mol; ΔE +9 ± 1 kcal/mol
  CN(C)C(O)OCC=O   activation energy 95 ± 1 kcal/mol; ΔE +9 ± 1 kcal/mol